Calculated reactions (gas phase, electronic energies; relative to the pair in contact; products in contact; from a machine-learned potential, ±4 kJ/mol)

N#Cc1ccc(/C=C/[N+](=O)[O-])[cH:1]c1.[BH4-:2] → N#CC1=C[CH2:1]/C(=C\C=[N+]([O-])[O-])C=C1.[BH3:2] (hydrogen transfer between molecules): broken B2–H3; formed C1–H3; activation energy 73 kJ/mol, reaction energy 65 kJ/mol